Calculated barriers (electronic energies, gas phase; closed-shell steps only)

**C#CCBCc1cccs1**
- C#CCBS/C=C\C=C=C: barrier 163 ± 3 kJ/mol
- C#C/C=[BH-]/CC1=[S+]CC=C1: barrier 196 ± 3 kJ/mol  (hydrogen shift)
- C#CCB(C)c1cccs1: barrier 215 ± 3 kJ/mol
- C#CCB1CC12C=CCS2: barrier 333 ± 3 kJ/mol
**C#CCC(F)NO**
- C#CC/C=N\O.F: barrier 203 ± 2 kJ/mol  (loss of hydrogen fluoride)
- C#CC/C=N/O.F: barrier 215 ± 2 kJ/mol  (loss of hydrogen fluoride)
- C=C1CC(F)NO1: barrier 269 ± 2 kJ/mol
- C#CCC(=N)F.O: barrier 280 ± 2 kJ/mol  (loss of water)
- C=C1CC(F)N1O: barrier 380 ± 2 kJ/mol
**NCBCc1ccc(N)cc1**
- C=[NH+][BH2-]Cc1ccc(N)cc1: barrier 190 ± 3 kJ/mol
- N=C1C=CC(CBCN)=CC1: barrier 346 ± 3 kJ/mol  ([1,3] hydrogen shift)
- NCBCC1=C[C@@H]2N[C@@H]2C=C1: barrier 375 ± 9 kJ/mol
**CN1C(N)=C1O**
- C/N=C(\N)[C]O: barrier 19 ± 2 kJ/mol  (ring opening)
**CC(C)NC(C)N**
- C/C=N/C(C)C.N: barrier 244 ± 2 kJ/mol  (loss of ammonia)
- CC(C)N.CC=N: barrier 257 ± 2 kJ/mol
- C=CNC(C)C.N: barrier 287 ± 2 kJ/mol  (loss of ammonia)
- C=CC.CC(N)N: barrier 301 ± 2 kJ/mol  (loss of propene)
- C.C/C=N\C(C)N: barrier 366 ± 9 kJ/mol  (loss of methane)
- CC(C)=NC(C)N.[H][H]: barrier 431 ± 2 kJ/mol  (loss of hydrogen)
**C=CCCC(N)(Cl)C=O**
- C=CCCC(=N)C=O.Cl: barrier 100 ± 3 kJ/mol  (loss of hydrogen chloride)
- C=CC/C=C(\N)C=O.Cl: barrier 118 ± 3 kJ/mol  (loss of hydrogen chloride)
- N[C@@]1(Cl)CC=CC[C@H]1O: barrier 209 ± 3 kJ/mol
- NC1(Cl)CC=CCOC1: barrier 242 ± 3 kJ/mol
- C=CCC[C@@]1(Cl)N[C@H]1O: barrier 289 ± 3 kJ/mol
- O=CC1(Cl)CCCCN1: barrier 325 ± 3 kJ/mol
**CC(=O)NC(CCC#N)N=O**
- CC1(O)NC(CCC#N)=NO1: barrier 139 ± 3 kJ/mol
- CC(=O)N/C(CCC#N)=N/O: barrier 286 ± 3 kJ/mol  ([1,3] hydrogen shift)
- C=C(O)NC(CCC#N)N=O: barrier 305 ± 3 kJ/mol  ([1,3] hydrogen shift)
- CC(=O)N1C(=N)CCC1N=O: barrier 308 ± 3 kJ/mol
**CCC/C(=N\N)SCOC**
- C=C(N=N)SCOC.CC: barrier 313 ± 3 kJ/mol  (loss of ethane)
- C=O.CCC/C(=N\N)SC: barrier 328 ± 3 kJ/mol  (loss of formaldehyde)